NCC1C=CCC1 with 6 partners: lowest calculated barriers found (gas phase, no zero-point energy; relative to separate molecules; from a machine-learned potential, ±0.7 kcal/mol)

- pyridine → NC[C@H]1CC[C@H]2[C@@H]1[C@H]1C=C[C@@H]2N=C1 (barrier 30.9 kcal/mol, reaction energy -5.8 kcal/mol)
- phenol → NC[C@H]1CCC[C@@H]1[C@H]1C=CC=CC1=O (barrier 35.0 kcal/mol, reaction energy -4.0 kcal/mol)
- hydrogen cyanide → N=C[C@H]1C=CC[C@@H]1CN (barrier 36.6 kcal/mol, reaction energy -9.9 kcal/mol)
- hydrogen fluoride → NC[C@H]1CCC[C@H]1F (barrier 41.9 kcal/mol, reaction energy -13.3 kcal/mol)
- methyl vinyl ether → COCC[C@H]1C=CC[C@H]1CN (barrier 43.6 kcal/mol, reaction energy -19.2 kcal/mol)
- phosphine → NC[C@H]1CCC[C@H]1P (barrier 44.5 kcal/mol, reaction energy -21.9 kcal/mol)